Isomers, calculated energies in kJ/mol (electronic energies, gas phase; best shapes found)

CCNCC(Cl)C=O < CCNC(Cl)/C=C/O < CCNC/C(Cl)=C/O < CCN/C(=C/O)CCl
0, 12 ± 2, 17 ± 2, 20 ± 2

C=[NH+]S[S-] < C1NSS1 < S=[NH+]C[S-]
0, 11 ± 1, 89 ± 8

O=C(S)C1COSC1=O < O=C1SOC/C1=C(\O)S < O=C=C(COS)C(O)=S ≈ O=C=C(COS)C(=O)S < O=C/C(=C/OS)C(=O)S < O=C=C1COSC1(O)S
0, 35 ± 3, 95 ± 3, 95 ± 3, 100 ± 3, 133 ± 3

CC(=O)SCl < CC1(Cl)OS1 < CC(=S)OCl < C=C(S)OCl
0, 143 ± 2, 187 ± 2, 247 ± 2